Easiest reactions found, calculated (electronic energies, gas phase; machine-learned potential, ±3 kJ/mol)

{
  "reactant": "C/C=N/C(=C=O)C(F)=C=O",
  "reactions_kj_mol": [
    {
      "product": "C/C=N/C1=C(F)C(=O)C1=O",
      "reaction_energy": -95,
      "barrier": 53,
      "type": "ring closure (ring of 4)"
    },
    {
      "product": "CC1N=C(C(F)=C=O)C1=O",
      "reaction_energy": -18,
      "barrier": 116,
      "type": "ring closure (ring of 4)"
    },
    {
      "product": "CC=[N+]=C1C(=O)C(F)=C1[O-]",
      "reaction_energy": -34,
      "barrier": 134
    }
  ]
}